CP(C)CN=C=N with 12 partners: lowest computed barriers found (electronic energies, gas phase; reactants and products apart; from a machine-learned potential, ±0.7 kcal/mol)

hydrogen bromide: CP(C)CNC(=N)Br, barrier 8 kcal/mol, ΔE -21 kcal/mol
nitrone: CN1CP(C)(C)(CN=C=N)O1, barrier 10 kcal/mol, ΔE -10 kcal/mol
acetic acid: CC(=O)O/C(N)=N\CP(C)C, barrier 11 kcal/mol, ΔE -17 kcal/mol
hydrogen chloride: CP(C)C/N=C(/N)Cl, barrier 11 kcal/mol, ΔE -20 kcal/mol
hydroxylamine: CP(C)CNC#N.NO, barrier 17 kcal/mol, ΔE -4 kcal/mol
hydrogen cyanide: CP(C)C/N=C(/N)C#N, barrier 31 kcal/mol, ΔE -24 kcal/mol
pyrrole: CP(C)CN1C(=N)[C@H]2C=C[C@@H]1N2, barrier 31 kcal/mol, ΔE 5 kcal/mol
silane: CP(C)CN([SiH3])C=N, barrier 32 kcal/mol, ΔE -39 kcal/mol
2-methoxybutadiene: C=C(OC)C(C)N(C#N)CP(C)C, barrier 33 kcal/mol, ΔE -23 kcal/mol
ethanol: CCO/C(N)=N\CP(C)C, barrier 38 kcal/mol, ΔE -21 kcal/mol
1-methoxybutadiene: C=CCC(N=C=NCP(C)C)OC, barrier 43 kcal/mol, ΔE -15 kcal/mol
imidazole: CP(C)/C=N\C(=N)C1NC=CN1, barrier 44 kcal/mol, ΔE 14 kcal/mol